Calculated relative energies of isomers, kcal/mol (electronic energies, gas phase; best shapes found)

isomer,energy
FC(F)(F)c1ccc(/C=C/CN=C=S)cc1,0.0
C=CC(SC#N)c1ccc(C(F)(F)F)cc1,6.6 ± 1.1
C=C/C=C1/C=CC(C(F)(F)F)=CC1N=C=S,27.8 ± 1.1

---

isomer,energy
C/C(N)=P/CN,0.0
CC(=N)PCN,4.9 ± 0.4
C/C(N)=P\CN,6.1 ± 0.4
CC1(N)NCP1,10.4 ± 0.4
CC(=N)[P-]C[NH3+],42.4 ± 0.5

---

isomer,energy
C=C(C)/C=C/C(O)c1ccc(N)cc1,0.0
Nc1ccc(C(O)/C=C/C2CC2)cc1,12.0 ± 1.0
N=C1C=CC(C(O)/C=C/C2CC2)=CC1,38.8 ± 1.0

---

isomer,energy
COC1COC(=S)C=[PH]1Cl,0.0
CO[C@H]1COC(=S)[C@H](Cl)P1,0.2 ± 0.7
CO/C=P/C(Cl)C(=S)OC,7.6 ± 0.7

---

isomer,energy
C=CC(SC#N)c1ccc(F)cc1,0.0
C=C/C=C1\C=CC(F)=CC1N=C=S,22.4 ± 0.9
C=C/C(SC#N)=C1/C=CC(F)=CC1,26.3 ± 0.9
C=C[C@H]1SC2=N[C@H]3C=C1[C@@H]2C=C3F,75.1 ± 1.0

---

isomer,energy
CO/C(C(=O)O)=C(\C)O,0.0
COC(C(C)=O)C(=O)O,1.1 ± 0.4
COC(C(C)=O)=C(O)O,9.3 ± 0.4
C=C(O)C(OC)C(=O)O,12.0 ± 0.4
C=C1OC(O)(O)C1OC,33.6 ± 0.4

---

isomer,energy
C/C=C(\CC)C[SiH2]N,0.0
C/C=C(\CC)[SiH2]CN,25.4 ± 0.6
CCC1(CC)NC[SiH2]1,35.4 ± 0.6
C/C=C(\CC)[SiH-]C[NH3+],71.7 ± 0.6

---

isomer,energy
BOCN(C)C(C)=N,0.0
BC1(C)NOCN1C,79.1 ± 0.6
C[NH+]1CONC12[BH2-]C2,104.5 ± 0.6

---

isomer,energy
CC(=O)OC(/C=C\O)ON=O,0.0
CC(=O)OC(/C=C/O)ON=O,3.9 ± 0.8
CC(=O)O/C=C/C(O)ON=O,5.0 ± 0.8
CC(=O)O/C=C/C(O)[N+](=O)[O-],5.8 ± 0.8

---

isomer,energy
O=C1OCCC1O,0.0
C=CC(O)C(=O)O,7.0 ± 0.3
C=CC(O)=C(O)O,26.5 ± 0.3